Computed reactions, easiest found (gas phase, no zero-point energy; reactants and products apart; closed-shell steps only)

CS(=O)(=O)c1ccc([N+](=O)[O-])o1
→ CS(=O)(=O)C12C=CC(=[N+]([O-])O1)O2: energy change 314 ± 4 kJ/mol; barrier 336 ± 4 kJ/mol  (ring closure (ring of 5))
C#CCC(=O)OCC#CC
→ C#CCC(=O)OC(C)=C=C: energy change 10 ± 2 kJ/mol; barrier 187 ± 2 kJ/mol  ([3,3] sigmatropic shift)
→ CC#CCOC1C=C=CO1: energy change 250 ± 2 kJ/mol; barrier 352 ± 2 kJ/mol
CC(=O)OCS.Oc1ccccc1
→ C[C@@](O)(OCS)[C@@H]1C=CC=CC1=O: energy change 80 ± 4 kJ/mol; barrier 149 ± 4 kJ/mol  (addition)
→ C[C@@]1(OCS)O[C@]2(O)C=C[C@H]1C=C2: energy change 156 ± 4 kJ/mol; barrier 211 ± 4 kJ/mol  ([4+2] cycloaddition)
→ CC(=O)OCSC1C=C(O)C=CC1: energy change 52 ± 4 kJ/mol; barrier 228 ± 4 kJ/mol  (addition)
→ CC(=O)OCSC1(O)C=CC=CC1: energy change 61 ± 4 kJ/mol; barrier 230 ± 4 kJ/mol  (addition)
→ C=C(OCS)OC1C=C(O)C=CC1: energy change 197 ± 4 kJ/mol; barrier 288 ± 4 kJ/mol  (addition)
→ C=C(OCS)O[C@@H]1C=CC=C[C@H]1O: energy change 224 ± 4 kJ/mol; barrier 318 ± 4 kJ/mol  (addition)
C[C@@H]1C[C@H](N)N=C(S)N1
→ C[C@@H]1C[C@H](N)N=C([S-])[NH2+]1: energy change 86 ± 3 kJ/mol; barrier 152 ± 3 kJ/mol  ([1,3] hydrogen shift)
→ CC(CC=N)NC(=N)S: energy change 50 ± 3 kJ/mol; barrier 243 ± 3 kJ/mol
→ CC1C=CN=C(S)N1.N: energy change 68 ± 3 kJ/mol; barrier 289 ± 3 kJ/mol  (loss of ammonia)